Computed reactions, easiest found (gas phase, no zero-point energy; products apart; ±0.02 eV)

From CC/N=C1\OC[SiH2]1
  C1O[SiH2]1.[C-]#[N+]CC   ΔE +0.71 eV   activation energy 1.33 eV
  C=O.CCN=C=[SiH2]   ΔE +1.72 eV   activation energy 1.80 eV  (retro-[2+2] cycloaddition)


From CCC1(Br)CCC1=O
  Br.C/C=C1/CCC1=O   ΔE +0.83 eV   activation energy 2.34 eV  (loss of hydrogen bromide)
  C=C.CCC(Br)=C=O   ΔE +1.54 eV   activation energy 2.35 eV  (retro-[2+2] cycloaddition)
  Br.CCC1=CCC1=O   ΔE +0.90 eV   activation energy 2.50 eV  (loss of hydrogen bromide)
  C=C.OC1=C(Br)CC1   ΔE +1.79 eV   activation energy 2.92 eV  (loss of ethylene)
  CC[C@]1(Br)C[C@H]1C=O   ΔE +0.38 eV   activation energy 3.45 eV
  CCC(Br)CC=C=O   ΔE +0.08 eV   activation energy 3.45 eV
  CCC1(Br)CC=C1O   ΔE +0.57 eV   activation energy 3.54 eV
  CC[C@]1(Br)C[C@@H]1C=O   ΔE +0.35 eV   activation energy 3.55 eV


From CCC(CC)=C1C=CO1
  CCC(=C=CC=O)CC   ΔE -0.75 eV   activation energy 1.16 eV  (ring opening)
  C/C=C(\CC)C1=CCO1   ΔE -0.23 eV   activation energy 3.13 eV  ([1,5] hydrogen shift)
  C/C=C(/CC)C1=CCO1   ΔE -0.17 eV   activation energy 3.36 eV  ([1,5] hydrogen shift)